Calculated reactions, lowest barriers found (gas phase, no zero-point energy; products apart; closed-shell steps only; from a machine-learned potential)

reaction, barrier, reaction energy (kJ/mol)
C/N=C1/NNCC1Cl>>C/N=C(/N)C(Cl)C=N  287 ± 9  -61 ± 2
C/N=C1/NNCC1Cl>>C/N=c1\cc[nH][nH]1.Cl  330 ± 2  34 ± 2
C/N=C1/NNCC1Cl>>CN=C=NNCCCl  457 ± 2  72 ± 2